Calculated barriers (electronic energies, gas phase; relative to the pair in contact; machine-learned potential)

C=C[CH2:1][S:2](=O)(=O)Cl.[Cl-:3] → C=C[CH2:1][Cl:3].O=[S:2]([O-])Cl (substitution at carbon): broken C1-S2; formed C1-Cl3; barrier 74 ± 2 kJ/mol

O=[S:1](=O)(C[CH:3]=[CH2:4])[Cl:2].[Cl-:5] → O=[S:1]1(=O)C[CH:3]([Cl:5])[CH2:4]1.[Cl-:2] (exchange): broken S1-Cl2; formed S1-C4, C3-Cl5; barrier 165 ± 3 kJ/mol

C=C[CH2:1][S:2](=O)(=O)Cl.[Cl-:3] → O=[S:2](=O)(Cl)[Cl:3].[CH2-]C=[CH2:1] (substitution at sulfur): broken C1-S2; formed S2-Cl3; barrier 219 ± 9 kJ/mol